Calculated barriers (gas phase, electronic energies; closed-shell steps only; from a machine-learned potential)

reactant: NC(=O)/C=C(\O)CS
product: N/C(O)=C/C(=O)CS
barrier: 5.4 ± 0.6 kcal/mol

reactant: NC(=O)/C=C(\O)CS
product: CS.NC(=O)C=C=O
barrier: 97.4 ± 0.6 kcal/mol

reactant: Cc1ccc(C/C(O)=C/c2ccco2)cc1
product: Cc1ccc(CC(=O)Cc2ccco2)cc1
barrier: 70.3 ± 0.7 kcal/mol

reactant: Cc1ccc(C/C(O)=C/c2ccco2)cc1
product: Cc1ccc(C)cc1.O=C=Cc1ccco1
barrier: 94.9 ± 0.7 kcal/mol

reactant: CO/C=C(\C)O
product: COCC(C)=O
barrier: 57.6 ± 0.2 kcal/mol

reactant: CO/C=C(\C)O
product: C=[O+][CH-]C(C)O
barrier: 81.8 ± 0.3 kcal/mol

reactant: CO/C=C(\C)O
product: C=C=COC.O
barrier: 84.7 ± 0.2 kcal/mol

reactant: CO/C=C(\C)O
product: C.COC=C=O
barrier: 92.7 ± 0.3 kcal/mol

reactant: O/C(=C\C1CCC1)Cc1ccc(Cl)cc1
product: CCC/C=C/C(=O)Cc1ccc(Cl)cc1
barrier: 45.6 ± 1.1 kcal/mol

reactant: C=C(O)CCc1ccccc1
product: C=C(O)CC1C=CC=CC1=C
barrier: 50.3 ± 0.5 kcal/mol

reactant: C=C(O)CCc1ccccc1
product: C=C1CC[C@@H]2C=CC=C[C@H]2O1
barrier: 81.2 ± 0.5 kcal/mol

reactant: NCC/C(O)=C/B(O)O
product: C=C(O)CB(O)O.C=N
barrier: 51.5 ± 0.6 kcal/mol

reactant: NCC/C(O)=C/B(O)O
product: NCCC(=O)CB(O)O
barrier: 56.7 ± 0.6 kcal/mol

reactant: NCC/C(O)=C/B(O)O
product: OB(O)CC1(O)CCN1
barrier: 72.8 ± 0.6 kcal/mol

reactant: C/C(O)=C/S(C)(=O)=O
product: CC(=O)CS(C)(=O)=O
barrier: 51.8 ± 0.6 kcal/mol

reactant: C/C(O)=C/S(C)(=O)=O
product: C.CC(=O)C=S(=O)=O
barrier: 68.8 ± 0.6 kcal/mol

reactant: C/C(O)=C/S(C)(=O)=O
product: CC(O)=C=S(C)(=O)O
barrier: 70.8 ± 0.6 kcal/mol

reactant: C/C(O)=C/S(C)(=O)=O
product: C=C(O)C=S(C)(=O)O
barrier: 73.5 ± 0.6 kcal/mol

reactant: C/C(O)=C/S(C)(=O)=O
product: CS(=O)(=O)[C@@H]1C[C@@H]1O
barrier: 94.0 ± 2.1 kcal/mol

reactant: C/C(O)=C/S(C)(=O)=O
product: CS1(=O)=CC(O)CO1
barrier: 106.9 ± 0.7 kcal/mol

reactant: C/C(O)=C/S(C)(=O)=O
product: CC#CS(C)(=O)=O.O
barrier: 119.4 ± 0.6 kcal/mol

reactant: OCC/C=C(\O)Cc1ccncc1
product: C=CC(O)Cc1ccncc1.C=O
barrier: 54.6 ± 0.9 kcal/mol

reactant: OCC/C=C(\O)Cc1ccncc1
product: OC1(Cc2ccncc2)CCCO1
barrier: 69.9 ± 0.9 kcal/mol

reactant: C=CC/C(O)=C/C(N)=O
product: C=CC.NC(=O)C=C=O
barrier: 49.1 ± 0.6 kcal/mol

reactant: C=CC/C(O)=C/C(N)=O
product: C=CC/C(O)=C/C(=N)O
barrier: 59.8 ± 0.6 kcal/mol

reactant: C=CC/C(O)=C/C(N)=O
product: NC(=O)C1CCCC1=O
barrier: 71.8 ± 2.1 kcal/mol

reactant: C=CC/C(O)=C/C(N)=O
product: C=CC.NC(=O)C#CO
barrier: 93.8 ± 0.6 kcal/mol

reactant: C=CC/C(O)=C/C(N)=O
product: NC1=C=C(O)CCCO1
barrier: 100.6 ± 0.6 kcal/mol

reactant: CC(=O)NC/C(O)=C/C(C)(C)C
product: C.CC(C)(C)/C=C(\O)CN=C=O
barrier: 89.9 ± 0.8 kcal/mol

reactant: CN(C)/C=C(\O)CN
product: C[N+](C)=CC([O-])CN
barrier: 69.4 ± 0.6 kcal/mol

reactant: CN(C)/C=C(\O)CN
product: C.C/N=C\C(=O)CN
barrier: 77.9 ± 0.6 kcal/mol

reactant: CN(C)/C=C(\O)CN
product: CN(C)CC1(O)CN1
barrier: 80.7 ± 0.6 kcal/mol

reactant: CN(C)/C=C(\O)CN
product: CN(C)C=C=CN.O
barrier: 92.9 ± 0.6 kcal/mol

reactant: CN(C)/C=C(\O)CN
product: CN.CN(C)C=C=O
barrier: 110.6 ± 0.6 kcal/mol

reactant: O/C(=C/C(F)F)CC1CC1
product: F.OC(=C\C1CC1)/C=C/F
barrier: 50.4 ± 0.7 kcal/mol

reactant: O/C(=C/C(F)F)CC1CC1
product: FC(F)C#CCC1CC1.O
barrier: 81.5 ± 0.7 kcal/mol

reactant: O/C(=C/C(F)F)CC1CC1
product: C1CC1.C=C(O)C=C(F)F
barrier: 92.2 ± 2.1 kcal/mol

reactant: O/C(=C/C(F)F)CC1CC1
product: CC1CC1.O=C=CC(F)F
barrier: 92.7 ± 0.7 kcal/mol